Calculated reaction energies (gas phase, electronic energies; reactants and products apart; closed-shell steps only)

reactant: O=C1NC2=C(S1)[CH2:1][CH2:2]2
product: O=c1[nH]c(=[CH2:2])c(=[CH2:1])s1
bonds: broken C1–C2
reaction energy: -18.9 ± 0.6 kcal/mol

reactant: O=[C:1]1[NH:2]C2=C(CC2)[S:3]1
product: C1CC(=[S:3])C1=[NH:2].[O+]#[C-:1]
bonds: broken C1–N2, C1–S3
reaction energy: 19.7 ± 0.6 kcal/mol

reactant: C1CC2=C1SC(=[O:1])[NH:2]2
product: C1CC2=C1SC([OH:1])=[N:2]2
bonds: broken N2–H3; formed O1–H3
reaction energy: 8.3 ± 0.6 kcal/mol

reactant: O=[C:1]1[NH:2][C:3]2=C(CC2)[S:4]1
product: O=[C:1]=[N:2][CH:3]1CCC1=[S:4]
bonds: broken C1–S4, N2–H5; formed C3–H5
reaction energy: 2.3 ± 0.6 kcal/mol

reactant: O=[C:1]1[NH:2]C2=C(CC2)[S:3]1
product: O=[CH:1]/[N:2]=C1/CCC1=[S:3]
bonds: broken C1–S3, N2–H4; formed C1–H4
reaction energy: 18.8 ± 0.6 kcal/mol

reactant: O=C1N[C:1]2=[C:2](S1)[CH2:3][CH2:4]2
product: O=C1N[C:1][CH:2]([CH:3]=[CH2:4])S1
bonds: broken C1–C4, C3–H5; formed C2–H5
reaction energy: 22.0 ± 0.6 kcal/mol

reactant: CCC/[C:1](CC)=C(\C)[SH:2]
product: CCC[CH:1](CC)C(C)=[S:2]
bonds: broken S2–H3; formed C1–H3
reaction energy: -1.5 ± 0.6 kcal/mol

reactant: CCC/C(=C(\C)[SH:3])[CH2:1][CH3:2]
product: CCCC(C(C)=[S:3])=[CH2:1].[CH4:2]
bonds: broken C1–C2, S3–H4; formed C2–H4
reaction energy: 15.2 ± 0.6 kcal/mol

reactant: F[C:4]1=C([CH2:3][CH2:2][OH:1])CCCO1
product: F[CH:4]1OCCCC1=[CH2:3].[O:1]=[CH2:2]
bonds: broken O1–H5, C2–C3; formed C4–H5
reaction energy: 19.6 ± 0.7 kcal/mol

reactant: F[C:3]1=[C:2](CC[OH:1])CCCO1
product: F[C@@:3]12OCCC[C@H:2]1CC[O:1]2
bonds: broken O1–H4; formed O1–C3, C2–H4
reaction energy: -18.5 ± 0.7 kcal/mol

reactant: FC1=C([CH2:3][CH2:2][OH:1])CCCO1
product: FC1=C([CH3:3])CCCO1.[O:1]=[CH2:2]
bonds: broken O1–H4, C2–C3; formed C3–H4
reaction energy: 18.8 ± 0.7 kcal/mol

reactant: CS[C:2](=[CH2:1])[CH:3]=[S:4]
product: CS[C@:2]12[CH2:1][C@H:3]1[S:4]2
bonds: formed C1–C3, C2–S4
reaction energy: 26.3 ± 0.4 kcal/mol

reactant: S=CC(S[CH3:2])=[CH2:1]
product: [S-]/C=C(\[S+]=[CH2:2])[CH3:1]
bonds: broken C2–H3; formed C1–H3
reaction energy: 23.1 ± 0.5 kcal/mol

reactant: C=[C:1](C=[S:2])[S:3][CH3:4]
product: C=[C:1]=C[SH:2].[S:3]=[CH2:4]
bonds: broken C1–S3, C4–H5; formed S2–H5
reaction energy: 45.6 ± 0.4 kcal/mol

reactant: C=C(C=[S:1])[S:2][CH3:3]
product: C=C(/C=[S+:1]\[CH3:3])[S-:2]
bonds: broken S2–C3; formed S1–C3
reaction energy: 32.5 ± 2.0 kcal/mol

reactant: C=[C:1](C=S)[S:2][CH3:3]
product: C=[CH:1]C=S.[S:2]=[CH2:3]
bonds: broken C1–S2, C3–H4; formed C1–H4
reaction energy: 28.7 ± 0.4 kcal/mol

reactant: CCCO[BH:3]C.CCS[C:1](N)=[S:2]
product: CCCO[B:3](C)[S:2][CH:1](N)SCC
bonds: broken B3–H4; formed C1–H4, S2–B3
reaction energy: -23.6 ± 0.8 kcal/mol

reactant: CCCO[BH:4][CH3:3].C[CH2:1]SC(N)=[S:2]
product: CCCO[BH-:4]1[CH:1](C)SC(=[NH2+])[S:2]1.[CH4:3]
bonds: broken C1–H5, C3–B4; formed C1–B4, S2–B4, H5–C3
reaction energy: -6.5 ± 0.8 kcal/mol

reactant: F[C@@H](Cl)O[C@H:1]1[CH2:2][O:3]1
product: FC(Cl)O[C:1]([CH3:2])=[O:3]
bonds: broken C1–H4, C2–O3; formed C2–H4
reaction energy: -41.9 ± 0.5 kcal/mol

reactant: F[C@@H](Cl)O[C@H:1]1[CH2:2][O:3]1
product: FC(Cl)O[CH2:1][CH:2]=[O:3]
bonds: broken C1–O3, C2–H4; formed C1–H4
reaction energy: -16.1 ± 0.5 kcal/mol